CP(C)CN=C=S with 8 partners: lowest calculated barriers found (gas phase, electronic energies; relative to separate molecules; closed-shell steps only; ±0.8 kcal/mol)

formaldehyde oxide: CP(C)C/N=C1\OOCS1, barrier -1.5 kcal/mol, ΔE -44.4 kcal/mol
hydroxyborane: CP(C)CN1[BH2-][OH+]C1=S, barrier 16.4 kcal/mol, ΔE 8.2 kcal/mol
boron trifluoride: C[P+]1(C)CN=C1S[B-](F)(F)F, barrier 23.9 kcal/mol, ΔE 7.4 kcal/mol
imidazole: CP(C)CN1C(=S)[C@@H]2N=C[C@H]1N2, barrier 39.6 kcal/mol, ΔE 13.2 kcal/mol
1,3-butadiene: C=CCCC(=S)/N=C\P(C)C, barrier 41.1 kcal/mol, ΔE -4.6 kcal/mol
hydrogen cyanide: CP(C)/C=N\C(=S)C=N, barrier 44.1 kcal/mol, ΔE 7.8 kcal/mol
methyl vinyl ether: COC(C)C(=S)/N=C\P(C)C, barrier 45.6 kcal/mol, ΔE -5.9 kcal/mol
trimethylphosphine: CP(C)C/N=C(/S)CP(C)C, barrier 82.2 kcal/mol, ΔE -2.5 kcal/mol